Lowest calculated barriers found (electronic energies, gas phase; relative to separate molecules; closed-shell steps only; from a machine-learned potential)

# O=NC1COCCO1
→ O=CCOC/C=N\O: barrier 2.07 ± 0.03 eV, ΔE = -0.48 ± 0.02 eV
→ [O-][NH+]1C2COCC1O2: barrier 2.16 ± 0.09 eV, ΔE = +0.79 ± 0.02 eV
→ O/N=C1\COCCO1: barrier 2.91 ± 0.03 eV, ΔE = -0.74 ± 0.02 eV  ([1,3] hydrogen shift)
→ C=COC(CO)N=O: barrier 3.68 ± 0.03 eV, ΔE = +0.37 ± 0.02 eV
→ O=N/C=C\OCCO: barrier 3.76 ± 0.02 eV, ΔE = +0.22 ± 0.02 eV
→ C=COCC(O)N=O: barrier 3.77 ± 0.02 eV, ΔE = +0.21 ± 0.02 eV
→ C[C@@H]1OC[C@H](N=O)O1: barrier 3.80 ± 0.03 eV, ΔE = -0.40 ± 0.02 eV
# C=CONC.O=C1CCNN1
→ CNOC(C)OC1=CCNN1: barrier 2.14 ± 0.04 eV, ΔE = +0.04 ± 0.03 eV  (addition)